Computed activation energies (electronic energies, gas phase; relative to separate molecules; closed-shell steps only; from a machine-learned potential)

From N=C=C=CNN.OC=C=CS
1. N=C=C=CN[NH-].O/C=C/C=[SH+]; barrier 113 ± 9 kJ/mol

From CNN1CCCC1
1. C1=NCCC1.CN; barrier 257 ± 9 kJ/mol
2. [CH2-]/[N+](CCC)=N\C; barrier 313 ± 2 kJ/mol

From C=C(C(=O)Br)[C@@H]1[C@@H]2CN12
1. C=C/N=C/C(=C)C(=O)Br; barrier 144 ± 3 kJ/mol
2. C=N/C=C\C(=C)C(=O)Br; barrier 149 ± 9 kJ/mol
3. C/C(=C\N1C=C1)C(=O)Br; barrier 249 ± 3 kJ/mol
4. O=C(Br)C1=CN=CCC1; barrier 252 ± 9 kJ/mol
5. C=C(C(=O)Br)C1C=NC1; barrier 327 ± 9 kJ/mol

From C=C=COC#CC
1. C#CCC(C)=C=O; barrier 87 ± 1 kJ/mol

From CC(=O)/C=C(\N)CP
1. C/C(O)=C/C(=N)CP; barrier 33 ± 2 kJ/mol
2. C/C(O)=C/C1(N)CP1; barrier 167 ± 2 kJ/mol
3. CC(=O)CC1(N)CP1; barrier 196 ± 2 kJ/mol
4. CC(O)=C=C(N)CP; barrier 313 ± 2 kJ/mol

From C=CC(C=O)=C(C)C
1. C=C(C)/C(C=O)=C\C; barrier 157 ± 2 kJ/mol
2. CC1(C)CC=C1C=O; barrier 184 ± 1 kJ/mol

From CC1=CNCCC1F
1. CC1=CCCNC1F; barrier 194 ± 3 kJ/mol
2. CC1=CNCC=C1.F; barrier 214 ± 2 kJ/mol
3. CC1=C[NH2+]C[CH-]C1F; barrier 303 ± 2 kJ/mol

From CC(=O)C(=C=CCl)C=N
1. C#N.CC(=O)C#CCCl; barrier 173 ± 3 kJ/mol
2. C#N.CC(O)=C=C=CCl; barrier 193 ± 3 kJ/mol
3. C/C(O)=C(/C#CCl)C=N; barrier 201 ± 3 kJ/mol
4. CC1(O)N=CC1=C=CCl; barrier 257 ± 9 kJ/mol
5. C=C(O)C(=C=CCl)C=N; barrier 296 ± 3 kJ/mol
6. C#CC(=C=N)C(C)=O.Cl; barrier 307 ± 3 kJ/mol
7. C=C=O.NC=C=C=CCl; barrier 320 ± 3 kJ/mol
8. C#N.CC(=O)C=C=CCl; barrier 421 ± 3 kJ/mol

From C[C@@]12C[C@]1(Br)O[C@H](Br)[C@]2(N)Br
1. Br.C[C@@]12C[C@]1(Br)O[C@H](Br)C2=N; barrier 84 ± 3 kJ/mol
2. C[C@H]1C[C@]1(Br)O[C@H](Br)C(=N)Br; barrier 406 ± 9 kJ/mol
3. C[C@@]1(C(=N)Br)C[C@]1(Br)OCBr; barrier 424 ± 3 kJ/mol

From BCCC(C)(C)CC(C)N
1. CCBC(C)(C)CC(C)N; barrier 193 ± 3 kJ/mol
2. BC=C.CC(C)CC(C)N; barrier 348 ± 3 kJ/mol
3. BCCC(C)(C)/C=C/N.C; barrier 443 ± 3 kJ/mol

From C=C(C)O/C(C)=C(/C)S
1. CC1=C(C)SC(C)(C)O1; barrier 104 ± 3 kJ/mol
2. CC1=C(C)SCC(C)O1; barrier 234 ± 9 kJ/mol
3. C#CC.CC(=O)C(C)S; barrier 246 ± 3 kJ/mol
4. C=C=C.CC(=O)C(C)S; barrier 253 ± 3 kJ/mol
5. C#CC.C/C(O)=C(\C)S; barrier 336 ± 3 kJ/mol

From CC#CN/C=C\C
1. C=C=[C-]/[NH+]=C\CC; barrier 274 ± 2 kJ/mol
2. CC#C/N=C/CC; barrier 285 ± 2 kJ/mol
3. C=C=C1NC1CC; barrier 290 ± 2 kJ/mol